Isomers, calculated energies in eV (gas phase, no zero-point energy; best shapes found; ±0.02 eV)

| isomer | energy |
|---|---|
| OC1CCC(Cl)=N1 | 0.00 |
| C=CC(Cl)NC=O | 0.18 |
| O[C@@H]1C[C@@H](Cl)C=N1 | 0.19 |
| C=CC(Cl)/N=C/O | 0.62 |